Isomers by computed energy, kJ/mol (gas phase, electronic energies; best shapes found; from a machine-learned potential, ±2 kJ/mol)

CS(=O)(=O)CC1CS1  0
CS(=O)(=O)/C=C\CS  30
CS(=O)(O)=C/C=C\S  183
CS(=O)(O)=C/C=C/S  186
CS1(=O)(O)C=CCS1  190
CS(=O)(O)=C=CCS  246
C=CC=S(C)(=O)OS  275

CC(=O)NSN=O  0
CC(=S)NON=O  201
CC1(SN=O)NO1  251

C[C@@]12CC[C@@](C)([C@H](Br)C1)[C@@H]2F  0
C=C1CC[C@@](C)([C@@H](C)Br)[C@@H]1F  68
C/C(=C/F)CC/C(C)=C(/C)Br  134
C#CCC[C@](C)(CF)[C@@H](C)Br  208

CCCNC(=O)C(C)=N  0
C=C(N)C(=O)NCCC  18
CCCNC1(O)CC1=N  244